Calculated start, saddle point and product (electronic energies, gas phase; ±0.5 kcal/mol)

ClC1CCCSC1 → ClCC1CCCS1

Start (Å)
Cl -2.66 1.29 0.62
C -1.28 0.15 0.44
C 0.00 0.86 0.83
C 1.22 -0.06 0.72
C 1.42 -0.60 -0.68
S 0.01 -1.61 -1.22
C -1.27 -0.36 -0.99
H -1.49 -0.68 1.12
H 0.13 1.72 0.17
H -0.09 1.24 1.84
H 2.11 0.50 1.02
H 1.11 -0.90 1.41
H 2.29 -1.25 -0.74
H 1.56 0.22 -1.40
H -2.22 -0.84 -1.24
H -1.11 0.47 -1.68

Saddle point (Å), 47.5 kcal/mol above the start
Cl -2.83 1.75 0.19
C -1.05 -0.27 0.35
C 0.03 0.59 0.97
C 1.41 -0.03 0.73
C 1.42 -0.60 -0.68
S -0.10 -1.58 -0.83
C -1.38 -0.11 -1.03
H -1.75 -0.81 0.97
H -0.06 1.57 0.51
H -0.18 0.71 2.03
H 2.20 0.71 0.85
H 1.59 -0.84 1.44
H 2.25 -1.28 -0.86
H 1.41 0.17 -1.45
H -2.31 -0.51 -1.40
H -0.92 0.69 -1.59

Product (Å), 3.2 kcal/mol from the start
Cl -3.01 1.40 0.34
C -0.90 -0.31 0.11
C 0.13 0.68 0.64
C 1.45 -0.06 0.78
C 1.65 -0.79 -0.55
S 0.02 -1.47 -0.97
C -2.01 0.33 -0.70
H -1.34 -0.88 0.93
H 0.25 1.49 -0.09
H -0.21 1.13 1.57
H 2.28 0.61 0.99
H 1.38 -0.79 1.59
H 2.36 -1.60 -0.48
H 1.98 -0.10 -1.32
H -2.69 -0.42 -1.11
H -1.61 0.94 -1.50

Bond lengths, start to saddle to product (Å; atoms in order): Cl1-C2 1.80, 2.70, 2.72; S6-C7 1.81, 1.96, 2.72; Cl1-C7 2.69, 2.65, 1.79; C2-S6 2.74, 2.00, 1.83